Easiest reactions found, calculated (electronic energies, gas phase; reactants and products apart; closed-shell steps only)

# CN1CN(N)C1=O
  C=[N+](C)/C([O-])=N/N   Ea = 142 ± 2 kJ/mol; ΔE +69 ± 2 kJ/mol
  CNCN1NC1=O   Ea = 310 ± 2 kJ/mol; ΔE +103 ± 2 kJ/mol
  C=NCN(N)C=O   Ea = 359 ± 2 kJ/mol; ΔE +16 ± 2 kJ/mol

---

# CC1=CC(C)NC=C1
  C/C=C/C(C)=C\C=N   Ea = 139 ± 2 kJ/mol; ΔE +49 ± 2 kJ/mol
  CC1=CC=NC(C)C1   Ea = 194 ± 2 kJ/mol; ΔE -9 ± 2 kJ/mol
  CC1=CCNC(C)=C1   Ea = 222 ± 2 kJ/mol; ΔE -5 ± 2 kJ/mol
  C=C/C=C(/C)CC=N   Ea = 306 ± 2 kJ/mol; ΔE +70 ± 2 kJ/mol
  CC1=CCN[C@@H]2C[C@H]12   Ea = 308 ± 9 kJ/mol; ΔE +73 ± 2 kJ/mol
  CC1=C[CH-][NH+]=C(C)C1   Ea = 323 ± 9 kJ/mol; ΔE +95 ± 2 kJ/mol

---

# NOC(Br)CCl.OC1=CSCC1
  O[C@@H]1CCS[C@H]1NO[C@H](Br)CCl   Ea = 210 ± 9 kJ/mol; ΔE -84 ± 4 kJ/mol
  N[C@@]1(O)CCS[C@H]1O[C@@H](Br)CCl   Ea = 221 ± 9 kJ/mol; ΔE -242 ± 4 kJ/mol

---

# C=COC(=C)CBr
  BrC[C-]1CCC=[O+]1   Ea = 228 ± 2 kJ/mol; ΔE +103 ± 2 kJ/mol
  C#C.CC(=O)CBr   Ea = 255 ± 2 kJ/mol; ΔE +85 ± 2 kJ/mol
  C#CCBr.CC=O   Ea = 262 ± 2 kJ/mol; ΔE +98 ± 2 kJ/mol
  C=C=CBr.CC=O   Ea = 265 ± 2 kJ/mol; ΔE +96 ± 2 kJ/mol
  C=CCC(=O)CBr   Ea = 296 ± 2 kJ/mol; ΔE -70 ± 2 kJ/mol

---

# C/C=C(\C=O)OCCC
  C=CC.CCC(=O)C=O   Ea = 206 ± 2 kJ/mol; ΔE +23 ± 2 kJ/mol

---

# CC#CC1NCN1
  C=N.CC#CC=N   Ea = 174 ± 9 kJ/mol; ΔE +11 ± 2 kJ/mol
  C=C=C=CNCN   Ea = 228 ± 2 kJ/mol; ΔE -32 ± 2 kJ/mol
  CC1=[C-]C2NC[NH+]12   Ea = 229 ± 2 kJ/mol; ΔE +210 ± 2 kJ/mol

---

# COc1nc[c-](/[S+]=C\OBO)n1
  COC1=N[C@@H](S[C@H]2OB2O)C=N1   Ea = 157 ± 4 kJ/mol; ΔE -30 ± 4 kJ/mol

---

# COC(C)(O)CC(C)=N
  C=C(C)N.COC(C)=O   Ea = 179 ± 3 kJ/mol; ΔE +19 ± 3 kJ/mol
  CC(=N)CC(C)=O.CO   Ea = 203 ± 3 kJ/mol; ΔE +61 ± 3 kJ/mol
  C=C(N)CC(C)(O)OC   Ea = 311 ± 3 kJ/mol; ΔE +37 ± 3 kJ/mol
  CC(C)=N.COC(C)=O   Ea = 328 ± 3 kJ/mol; ΔE +3 ± 3 kJ/mol
  C.COC(=O)CC(C)=N   Ea = 383 ± 3 kJ/mol; ΔE 0 ± 3 kJ/mol
  CC#N.COC(C)(C)O   Ea = 444 ± 3 kJ/mol; ΔE +35 ± 3 kJ/mol